Loss of bromide: 4 computed examples (gas phase, no zero-point energy; relative to separate molecules; closed-shell steps only)

barrier in kcal/mol
C[C@@H](S)N(C)[C@@H](N)Br>>CC(S)[NH+](C)C=N.[Br-]  53.1 ± 0.6
CC(O)(Br)CNN>>C/C(O)=C\N[NH3+].[Br-]  67.0 ± 0.5
CCC#COBr.O=C=CS>>CCC=C=O.[Br-].[O+]#CC=S  4.4 ± 2.1
C=C(CCCN)C(=O)Br>>CC(=C=O)CCC=[NH2+].[Br-]  37.3 ± 0.7